Computed reactions, easiest found (gas phase, electronic energies; reactants and products apart; closed-shell steps only)

Reactions of CS(=O)(=O)Cc1ccccc1

| product | barrier (kcal/mol) | reaction energy (kcal/mol) | kind |
|---|---|---|---|
| CS(=O)(O)=Cc1ccccc1 | 63 ± 1 | +44 ± 1 | [1,3] hydrogen shift |
| C=S(=O)(O)Cc1ccccc1 | 64 ± 1 | +46 ± 1 | [1,3] hydrogen shift |
| CS(=O)(=O)[C@@H]1[C@@H]2C=CC=C[C@@H]21 | 87 ± 2 | +43 ± 1 |  |
| O=S1(=O)CC2=CCC=CC2C1 | 92 ± 1 | +20 ± 1 |  |

Reactions of CCC(=O)OCOC

| product | barrier (kcal/mol) | reaction energy (kcal/mol) | kind |
|---|---|---|---|
| C=O.CCC(=O)OC | 54 ± 1 | +13 ± 1 | loss of formaldehyde |
| C=O.C=O.CCC=O | 75 ± 1 | +49 ± 1 |  |
| C/C=C(/O)OCOC | 77 ± 1 | +28 ± 1 | [1,3] hydrogen shift |
| CCCOC.O=C=O | 82 ± 1 | -10 ± 1 | loss of carbon dioxide |
| COCOC1(O)CC1 | 91 ± 1 | +35 ± 1 |  |
| CC[C]O.COC=O | 101 ± 1 | +63 ± 1 |  |

Reactions of C1CO1.CSC(C)(C)N

| product | barrier (kcal/mol) | reaction energy (kcal/mol) | kind |
|---|---|---|---|
| CSC(C)(C)NCCO | 51 ± 1 | -32 ± 1 |  |

Reactions of NCC1=CCCOC1

| product | barrier (kcal/mol) | reaction energy (kcal/mol) | kind |
|---|---|---|---|
| C=C(CN)CCC=O | 72 ± 1 | +1 ± 1 |  |
| C=C1COCCC1N | 73 ± 1 | -1 ± 1 | [1,3] shift of a group |
| C=C/C=C(/CN)CO | 76 ± 1 | +11 ± 1 |  |
| C1COCC2(C1)CN2 | 79 ± 1 | +9 ± 1 |  |
| C=C1C=CCOC1.N | 83 ± 1 | +12 ± 1 | loss of ammonia |
| CC1C=C(CN)CO1 | 93 ± 1 | 0 ± 1 |  |
| C1=CCOCC1.C=N | 106 ± 1 | +24 ± 1 |  |

Reactions of CC(=O)CCS(C)(=O)=O

| product | barrier (kcal/mol) | reaction energy (kcal/mol) | kind |
|---|---|---|---|
| C=S1(=O)CCC(C)(O)O1 | 51 ± 1 | +43 ± 1 |  |
| CC1(O)CC=S(C)(=O)O1 | 56 ± 1 | +46 ± 1 |  |
| CC(=O)CC=S(C)(=O)O | 61 ± 1 | +43 ± 1 | [1,3] hydrogen shift |
| C=S(=O)(O)CCC(C)=O | 64 ± 1 | +47 ± 1 | [1,3] hydrogen shift |
| C=C1CCS(C)(=O)(O)O1 | 66 ± 1 | +52 ± 1 |  |
| C=C(O)CCS(C)(=O)=O | 70 ± 1 | +12 ± 1 | [1,3] hydrogen shift |
| CS1(=O)(O)CCC(=O)C1 | 75 ± 1 | +56 ± 1 |  |
| CC(=O)C1CS1(C)(=O)O | 85 ± 1 | +74 ± 1 |  |

Reactions of CC(=C=O)CO.OC=C=C(O)Cl

| product | barrier (kcal/mol) | reaction energy (kcal/mol) | kind |
|---|---|---|---|
| CC(=C=O)COC(O)/C=C(\O)Cl | 41 ± 1 | -39 ± 1 | addition |

Reactions of COCC(N)(F)F

| product | barrier (kcal/mol) | reaction energy (kcal/mol) | kind |
|---|---|---|---|
| COCC(=N)F.F | 50 ± 1 | +16 ± 1 | loss of hydrogen fluoride |
| CO/C=C(\N)F.F | 53 ± 1 | +27 ± 1 | loss of hydrogen fluoride |
| COC(N)(F)CF | 73 ± 1 | +2 ± 1 |  |
| CO[CH-]C([NH3+])(F)F | 83 ± 1 | +74 ± 1 | [1,3] hydrogen shift |
| C.NC(F)(F)C=O | 89 ± 2 | +4 ± 1 | loss of methane |
| COC.N=C(F)F | 99 ± 2 | +27 ± 1 |  |
| COC(F)(F)CN | 109 ± 1 | -4 ± 1 |  |

Reactions of O=CCC(O)F

| product | barrier (kcal/mol) | reaction energy (kcal/mol) | kind |
|---|---|---|---|
| C=CO.O=CF | 36 ± 1 | +18 ± 1 |  |
| F.O=CCC=O | 48 ± 1 | +15 ± 1 | loss of hydrogen fluoride |
| F.O=C/C=C/O | 55 ± 1 | +15 ± 1 | loss of hydrogen fluoride |
| F.O=C/C=C\O | 57 ± 1 | +17 ± 1 | loss of hydrogen fluoride |
| O[C@@H]1C[C@@H](F)O1 | 58 ± 1 | +13 ± 1 |  |
| O/C=C/C(O)F | 71 ± 1 | +10 ± 1 | [1,3] hydrogen shift |
| O/C=C\C(O)F | 73 ± 1 | +7 ± 1 | [1,3] hydrogen shift |
| CC=O.O=CF | 89 ± 1 | +9 ± 1 | loss of acetaldehyde |
| O=CCC(=O)F.[H][H] | 91 ± 1 | +19 ± 1 | loss of hydrogen |